Computed activation energies (gas phase, no zero-point energy; closed-shell steps only; machine-learned potential)

reactant: C(c1cnc[nH]1)#[C:2][SH:1]
product: C(=C1C=NC=[NH+]1)=[CH:2][S-:1]
bonds: broken S1–H3; formed C2–H3
barrier: 41.5 ± 0.6 kcal/mol

reactant: SC#Cc1cn[cH:1][nH:2]1
product: SC#CC1=[N:2][CH2:1]N=C1
bonds: broken N2–H3; formed C1–H3
barrier: 52.8 ± 0.6 kcal/mol

reactant: C1OC[C:6](=[O:7])[C:4]1([O:3][N:2]=[CH2:1])[Cl:5]
product: C1OC[C:6]([Cl:5])([OH:7])[C:4]1=[O:3].[CH:1]#[N:2]
bonds: broken C1–H8, N2–O3, C4–Cl5; formed Cl5–C6, O7–H8
barrier: 50.7 ± 0.8 kcal/mol

reactant: ClC1(O[N:2]=[CH2:1])CO[CH2:3]C1=[O:4]
product: ClC12CO[CH:3]=C1[O:4][CH2:1][NH:2]O2
bonds: broken C3–H5; formed C1–O4, N2–H5
barrier: 53.7 ± 0.7 kcal/mol

reactant: O=C1CO[CH2:4][C:3]1(Cl)[O:2]N=[CH2:1]
product: N([CH3:1])=[O:2].O=C1CO[CH:4]=[C:3]1Cl
bonds: broken O2–C3, C4–H5; formed C1–H5
barrier: 58.2 ± 0.7 kcal/mol

reactant: Cl[C:3]1([O:2]N=[CH2:1])COCC1=[O:4]
product: Cl[C:3]1=C([O:4][CH2:1]N=[O:2])COC1
bonds: broken O2–C3; formed C1–O4
barrier: 58.3 ± 0.7 kcal/mol

reactant: O=C1COC[C:3]1(Cl)[O:2]N=[CH2:1]
product: O=C1COC[C:3]1(Cl)[CH2:1]N=[O:2]
bonds: broken O2–C3; formed C1–C3
barrier: 61.6 ± 2.1 kcal/mol

reactant: C[C@@H](C(C)(C)C)[C@:1]1(C)[CH:2]=[N:3]1
product: C[C@@H](C(C)(C)C)[C@@H:1](C)[C:2]#[N:3]
bonds: broken C1–N3, C2–H4; formed C1–H4
barrier: 43.8 ± 2.1 kcal/mol

reactant: CC(C)(C)[C@H:2]([CH3:1])[C@@:3]1(C)N=[CH:4]1
product: CC(C)(C)[CH:2]=[CH2:1].C[C:3]1=N[CH2:4]1
bonds: broken C1–H5, C2–C3; formed C4–H5
barrier: 53.4 ± 0.7 kcal/mol